Computed reactions, easiest found (gas phase, electronic energies; products apart; from a machine-learned potential, ±0.6 kcal/mol)

From OC1=C2CCN(O)C12

| product | barrier (kcal/mol) | reaction energy (kcal/mol) | kind |
|---|---|---|---|
| C=C1C=C1O.C=NO | 36.6 | +15.0 | retro-[4+2] cycloaddition |
| [O-]C1=C2CC[NH+](O)C12 | 37.6 | +9.8 | [1,4] hydrogen shift |
| O=C=C1CCN(O)C1 | 54.9 | -51.1 |  |
| O.OC1=C2CC=NC12 | 59.9 | -24.8 | loss of water |
| CCC1=C(O)C1N=O | 98.7 | -6.0 |  |